Calculated reactions, lowest barriers found (gas phase, electronic energies; relative to separate molecules; machine-learned potential, ±0.8 kcal/mol)

From C/C(Br)=C/O.C=N[Si](C)(N)S
1. C[C@@](Br)(C=O)CN[Si@](C)(N)S; barrier 11 kcal/mol   reaction energy -34 kcal/mol
2. C=C(Br)[C@@H](O)CN[Si@](C)(N)S; barrier 27 kcal/mol   reaction energy -23 kcal/mol
3. C=N[Si@@](C)(N)S[C@@H](O)[C@@H](C)Br; barrier 40 kcal/mol   reaction energy -19 kcal/mol